Lowest calculated barriers found (electronic energies, gas phase; relative to the pair in contact; products in contact; from a machine-learned potential, ±0.7 kcal/mol)

reaction, reaction energy, barrier (kcal/mol)
CN(C)/C=C/S(C)(=O)=O.[Br-] >> C/N=C\C=S(C)(=O)[O-].CBr  +36.0  43.8
CN(C)/C=C/S(C)(=O)=O.[Br-] >> C/N=C/C=S(C)(=O)[O-].CBr  +38.2  46.5
CC(=O)C/C=C/N(C)C.[F-] >> C/C([O-])=C\C=C\N(C)C.F  -0.4  5.5
CC(=O)C/C=C/N(C)C.[F-] >> C=C([O-])C/C=C/N(C)C.F  +4.0  5.5
CC(=O)C/C=C/N(C)C.[F-] >> CF.C[N-]/C=C/CC(C)=O  +23.2  42.7
CC(=O)C/C=C/N(C)C.[F-] >> C=C(C)[O-].CN(C)/C=C/F  +27.8  53.6